Easiest reactions found, calculated (gas phase, no zero-point energy; reactants and products apart)

**C/C=C1\C(=O)ON=C2CC21**
  CC=C=CCC#N.O=C=O   Ea = 85 ± 3 kJ/mol   ΔE = -273 ± 3 kJ/mol  (loss of carbon dioxide)

---

**C/C(O)=C(/C)Cl.OCSC[SiH3]**
  C=O.CC(=O)C(C)Cl.[SiH3]CS   Ea = 157 ± 3 kJ/mol   ΔE = 37 ± 3 kJ/mol  (loss of formaldehyde)

---

**CC(Br)(ON(O)F)PNN**
  CC(Br)(ON=O)PNN.F   Ea = 77 ± 3 kJ/mol   ΔE = -171 ± 3 kJ/mol  (loss of hydrogen fluoride)
  CC(Br)P(F)NN.O=NO   Ea = 108 ± 3 kJ/mol   ΔE = -306 ± 3 kJ/mol
  CC(O)(Br)PNN.O=NF   Ea = 123 ± 3 kJ/mol   ΔE = -157 ± 3 kJ/mol
  Br.C/C(ON(O)F)=P/NN   Ea = 162 ± 3 kJ/mol   ΔE = 66 ± 3 kJ/mol  (loss of hydrogen bromide)

---

**C[C@@H]1N[C@H]2CC=C2O1**
  C=CC1=CNC(C)O1   Ea = 96 ± 2 kJ/mol   ΔE = -107 ± 2 kJ/mol  (ring opening)
  C=COC1=CCC1N   Ea = 303 ± 2 kJ/mol   ΔE = -2 ± 2 kJ/mol

---

**N=C(O)/C=C(\O)F**
  NC(=O)/C=C(\O)F   Ea = 136 ± 2 kJ/mol   ΔE = -62 ± 2 kJ/mol  ([1,3] hydrogen shift)
  N=C=CC(=O)F.O   Ea = 146 ± 2 kJ/mol   ΔE = 82 ± 2 kJ/mol  (loss of water)
  F.N=C(O)C=C=O   Ea = 247 ± 2 kJ/mol   ΔE = 66 ± 2 kJ/mol  (loss of hydrogen fluoride)

---

**C=C=C=NC(CC)N1NO1**
  C=C=C=NC(CC)/N=[NH+]/[O-]   Ea = 125 ± 9 kJ/mol   ΔE = -174 ± 3 kJ/mol  (ring opening)
  C=C=C=NC(CC)/N=[NH+]\[O-]   Ea = 141 ± 9 kJ/mol   ΔE = -184 ± 3 kJ/mol  (ring opening)